Lowest calculated barriers found (electronic energies, gas phase; relative to separate molecules; products apart, ions in contact; closed-shell steps only)

Reactions of N#CN=S.N=C=CCCO

| product | reaction energy (kcal/mol) | barrier (kcal/mol) | kind |
|---|---|---|---|
| N#CNSN=C=CCCO | -34.9 ± 0.7 | 11.2 ± 0.7 | addition |

Reactions of CC1=C([SiH3])B1.CC1N=C1CBr

| product | reaction energy (kcal/mol) | barrier (kcal/mol) | kind |
|---|---|---|---|
| CC1=N[C@@]1(CBr)[C@]1(C)B[C@H]1[SiH3] | -12.9 ± 0.8 | 34.5 ± 0.8 | addition |
| CC1=N[C@@]1(CBr)[C@]1([SiH3])B[C@H]1C | -11.5 ± 0.8 | 35.4 ± 0.8 | addition |
| C=C1B[C@@]1([SiH3])[C@]1(CBr)N[C@H]1C | -8.2 ± 0.8 | 37.6 ± 0.8 | addition |
| B=C([SiH3])[C@@]1(C)N2[C@H](C)[C@@]21CBr | -4.6 ± 0.8 | 38.5 ± 0.8 |  |
| CC1=C(CBr)N1[C@@]1(C)B[C@@H]1[SiH3] | 27.6 ± 0.8 | 46.0 ± 0.8 | addition |
| CC1=C(CBr)N1[C@@]1([SiH3])B[C@@H]1C | 32.8 ± 0.8 | 49.1 ± 0.8 | addition |

Reactions of CC/C=C(/C)P(O)F

| product | reaction energy (kcal/mol) | barrier (kcal/mol) | kind |
|---|---|---|---|
| CC/C=C(/C)P=O.F | 36.0 ± 0.6 | 46.1 ± 0.6 | loss of hydrogen fluoride |
| C/C=C/CC.O=PF | 7.7 ± 0.6 | 53.2 ± 0.6 |  |
| C/C=C/C(C)=P/O.F | 36.7 ± 0.6 | 73.2 ± 0.6 | loss of hydrogen fluoride |
| C/C=C\C(C)=P\F.O | 35.9 ± 0.6 | 75.5 ± 0.6 | loss of water |
| CC(C1CC1)P(O)F | 6.8 ± 0.6 | 84.0 ± 2.1 |  |

Reactions of C=C(O)C1=C=CCOC1

| product | reaction energy (kcal/mol) | barrier (kcal/mol) | kind |
|---|---|---|---|
| OC1=C2COCC=C2C1 | -23.0 ± 0.4 | 21.1 ± 0.4 | ring closure (ring of 4) |

Reactions of CCC(Br)NP

| product | reaction energy (kcal/mol) | barrier (kcal/mol) | kind |
|---|---|---|---|
| CC/C=[NH+]/P.[Br-] | 14.4 ± 0.5 | 22.9 ± 0.4 | dissociation |
| CC(CBr)NP | 3.6 ± 0.4 | 62.6 ± 0.4 |  |
| Br.C/C=C/NP | 22.2 ± 0.5 | 77.0 ± 0.4 | loss of hydrogen bromide |
| Br.C/C=C\NP | 22.0 ± 0.5 | 79.2 ± 0.4 | loss of hydrogen bromide |
| BrC1CCPN1.[H][H] | 14.8 ± 0.4 | 98.1 ± 0.5 | loss of hydrogen |

Reactions of N[C@@H](CS)[C@](O)([SiH3])S

| product | reaction energy (kcal/mol) | barrier (kcal/mol) | kind |
|---|---|---|---|
| NC(CS)C([SiH3])=S.O | 9.1 ± 0.6 | 39.4 ± 0.6 | loss of water |
| NC(CS)C(=O)[SiH3].S | 11.1 ± 0.6 | 44.3 ± 0.6 | loss of hydrogen sulfide |
| N.OC([SiH3])(S)/C=C/S | 15.1 ± 0.6 | 65.3 ± 0.6 | loss of ammonia |
| NC(CS)C(=[SiH2])S.O | 27.4 ± 0.6 | 66.6 ± 0.6 | loss of water |
| NC(CS)C(O)=[SiH2].S | 37.0 ± 0.6 | 66.6 ± 2.1 | loss of hydrogen sulfide |

Reactions of O[C@@H]1OC[C@@H](P)CS1

| product | reaction energy (kcal/mol) | barrier (kcal/mol) | kind |
|---|---|---|---|
| O=CSCC(P)CO | 0.4 ± 0.6 | 47.1 ± 0.6 |  |
| O=COCC(P)CS | -3.9 ± 0.6 | 47.4 ± 0.6 |  |
| O=CO.PCC1CS1 | 5.4 ± 0.6 | 67.6 ± 0.6 | loss of formic acid |
| O[C@@H]1OC[C@@H](CP)S1 | -1.4 ± 0.6 | 72.0 ± 0.7 |  |
| C=C(P)CSC(O)O | 9.4 ± 0.6 | 73.6 ± 0.6 |  |

Reactions of CCC(=C=NN)OC=S

| product | reaction energy (kcal/mol) | barrier (kcal/mol) | kind |
|---|---|---|---|
| CCC(=O)/C(C=S)=N\N | -33.0 ± 0.6 | 42.4 ± 2.1 | [1,3] shift of a group |
| CCC#CN(N)SC=O | 13.2 ± 0.6 | 43.2 ± 0.6 | [3,3] sigmatropic shift |
| CCC1=C=N[NH2+]C([S-])O1 | 41.1 ± 0.8 | 45.1 ± 0.7 | ring closure (ring of 6) |
| CC=C=C=NN.O=CS | 20.7 ± 0.6 | 51.4 ± 0.6 |  |
| CCC1=C(N=N)SCO1 | -22.3 ± 0.6 | 64.8 ± 0.7 |  |

Reactions of C=C1C/C(=N/C)OC1(C)C

| product | reaction energy (kcal/mol) | barrier (kcal/mol) | kind |
|---|---|---|---|
| C=C(C)C(=C)CC(=O)NC | -3.5 ± 0.7 | 58.7 ± 0.7 |  |
| CC(C)=C1CC(=O)N(C)C1 | -18.6 ± 0.7 | 60.7 ± 0.7 | [3,3] sigmatropic shift |
| C=C(C)C(=C)C/C(O)=N/C | 12.5 ± 0.7 | 64.1 ± 0.7 |  |
| C/N=C1\OC(C)(C)[C@@H]2C[C@H]12 | 4.4 ± 0.7 | 68.4 ± 0.7 |  |
| C=C(C=C=NC)C(C)(C)O | 27.0 ± 0.7 | 78.3 ± 0.7 |  |
| C.C=C1C/C(=N/C)OC1=C | 21.1 ± 0.7 | 78.8 ± 2.1 | loss of methane |

Reactions of C[C@@H]1[C@H]2S[C@@]12OC#N

| product | reaction energy (kcal/mol) | barrier (kcal/mol) | kind |
|---|---|---|---|
| C/C=C(\C=S)OC#N | -30.9 ± 0.6 | 33.3 ± 0.6 |  |
| CC(N=C=O)C1=CS1 | -25.6 ± 0.6 | 40.4 ± 2.1 |  |
| CC1C=C1SN=C=O | -15.0 ± 0.6 | 41.2 ± 0.6 |  |
| C[C@H]1C(=O)[C@@H]1SC#N | -30.2 ± 0.6 | 49.1 ± 0.6 |  |
| CC1C2=C1S2.N=C=O | 40.3 ± 0.6 | 57.8 ± 0.6 | loss of isocyanic acid |

Reactions of CC1(C)CC(F)C1=C=O

| product | reaction energy (kcal/mol) | barrier (kcal/mol) | kind |
|---|---|---|---|
| CC1(C)CC=C1C(=O)F | -17.8 ± 0.6 | 46.0 ± 0.6 | [1,3] shift of a group |
| C=C(C)C.O=C=C=CF | 31.4 ± 0.6 | 60.2 ± 2.1 | retro-[2+2] cycloaddition |
| C=C(C)CC(F)C=C=O | -4.5 ± 0.6 | 65.3 ± 2.1 |  |
| CC1(C)CC(F)=C1C=O | -2.3 ± 0.6 | 83.7 ± 0.6 | [1,3] hydrogen shift |
| CC1(C)[C@@H]2C(F)[C@H]21.[C-]#[O+] | 19.8 ± 0.6 | 84.5 ± 0.8 | loss of carbon monoxide |
| C=C(C)C(=C=O)C(C)F | -8.7 ± 0.6 | 95.3 ± 0.6 |  |

Reactions of CC12C=C1C2.CCSNS

| product | reaction energy (kcal/mol) | barrier (kcal/mol) | kind |
|---|---|---|---|
| CCSNSC1C=C(C)C1 | -73.0 ± 0.7 | 4.2 ± 0.7 |  |
| CCSN(S)C1C=C(C)C1 | -66.6 ± 0.7 | 14.3 ± 0.8 |  |